Calculated reactions, lowest barriers found (gas phase, no zero-point energy; reactants and products apart; closed-shell steps only; machine-learned potential)

Reactions of CC(=N)OCNC(C)=O

| product | barrier (kcal/mol) | reaction energy (kcal/mol) |
|---|---|---|
| C=NC(C)=O.CC(N)=O | 27.3 ± 0.6 | 17.2 ± 0.6 |
| CC#N.CC(=O)NCO | 63.2 ± 0.6 | 10.5 ± 0.6 |
| C=C(O)NCOC(C)=N | 70.8 ± 0.6 | 27.4 ± 0.6 |
| C=C=O.CC(=N)OCN | 80.5 ± 0.6 | 39.9 ± 0.6 |
| C=C=N.CC(=O)NCO | 84.1 ± 0.6 | 38.4 ± 0.6 |
| C.CC(=N)OCN=C=O | 90.1 ± 0.6 | 20.0 ± 0.6 |


Reactions of C=C1[C@@H](N)[C@H]1O.O=c1ncoo1

| product | barrier (kcal/mol) | reaction energy (kcal/mol) |
|---|---|---|
| C=C1[C@@H](N[C@@]2(O)N=COO2)[C@H]1O | 36.1 ± 0.9 | -1.8 ± 0.8 |
| NC1=C(C[C@]2(O)N=COO2)[C@@H]1O | 48.2 ± 0.8 | -6.7 ± 0.8 |
| N[C@H]1C(O)=C1C[C@]1(O)N=COO1 | 55.3 ± 0.8 | 2.5 ± 0.8 |


Reactions of C#CNC(S)(CF)SC

| product | barrier (kcal/mol) | reaction energy (kcal/mol) |
|---|---|---|
| C=C=N.CSC(=S)CF | 28.3 ± 0.7 | -6.5 ± 0.7 |
| C#CNC(=S)CF.CS | 35.5 ± 0.7 | 7.3 ± 0.7 |
| C#C/N=C(/CF)SC.S | 47.3 ± 0.7 | 14.3 ± 0.6 |
| C=C=N.CS/C(S)=C\F | 52.9 ± 0.8 | 5.3 ± 0.6 |


Reactions of CCCO[C@@H](F)[C@@](C)(F)CC

| product | barrier (kcal/mol) | reaction energy (kcal/mol) |
|---|---|---|
| C=C(CC)C(F)OCCC.F | 61.1 ± 0.8 | 18.3 ± 0.8 |
| C=CC.CC[C@](C)(F)[C@@H](O)F | 74.5 ± 0.8 | 16.0 ± 0.8 |


Reactions of N=C(Cc1ccccc1)OCc1ccncc1

| product | barrier (kcal/mol) | reaction energy (kcal/mol) |
|---|---|---|
| N#CCc1ccccc1.OCc1ccncc1 | 66.6 ± 1.2 | 13.2 ± 1.2 |


Reactions of CN(C)COC(=N)CP(C)C

| product | barrier (kcal/mol) | reaction energy (kcal/mol) |
|---|---|---|
| CN(C)CO.CP(C)CC#N | 67.6 ± 0.8 | 7.0 ± 0.8 |
| CN(C)C=O.CP(C)CC=N | 71.3 ± 0.8 | 0.6 ± 0.8 |
| CN(C)COC#N.CP(C)C | 105.3 ± 0.8 | 22.7 ± 0.8 |


Reactions of C=C=CC.CC1O[SiH2]1

| product | barrier (kcal/mol) | reaction energy (kcal/mol) |
|---|---|---|
| C=C[C@@H](C)[Si@@H]1O[C@@H]1C | 33.0 ± 0.6 | -42.5 ± 0.6 |
| C#C[C@@H](C)[C@H](C)[SiH2]O | 39.0 ± 0.6 | -53.2 ± 0.6 |
| C/C=C(/C)[Si@@H]1O[C@@H]1C | 40.4 ± 0.6 | -46.0 ± 0.6 |


Reactions of C=C(O)C(C)(CS)CCC

| product | barrier (kcal/mol) | reaction energy (kcal/mol) |
|---|---|---|
| C=S.CCC/C(C)=C(/C)O | 39.2 ± 0.7 | 24.7 ± 0.7 |
| CCCC(C)(CS)C(C)=O | 41.7 ± 0.7 | -13.1 ± 0.7 |
| CCC[C@@]1(C)CS[C@@]1(C)O | 42.7 ± 0.7 | -6.0 ± 0.7 |
| C=C(O)C(C)CCC.C=S | 84.0 ± 0.7 | 25.0 ± 0.7 |
| C=C=O.CCCC(C)CS | 90.5 ± 0.7 | 15.5 ± 0.7 |